Computed reactions, easiest found (gas phase, electronic energies; relative to separate molecules; from a machine-learned potential)

From C=COC.S/C=C\CCl
* CO[C@H](C)[C@@H](C=S)CCl, barrier 20.7 ± 0.7 kcal/mol   energy change -22.7 ± 0.6 kcal/mol  (addition)
* COCCC(C=S)CCl, barrier 29.7 ± 0.6 kcal/mol   energy change -21.4 ± 0.6 kcal/mol  (addition)

From C=C(C)/C=C/CCl.C=COC
* CO[C@H]1CC(C)=C[C@H](CCl)C1, barrier 29.4 ± 0.8 kcal/mol   energy change -41.2 ± 0.8 kcal/mol  ([4+2] cycloaddition)
* CO[C@H]1CCC(C)=C[C@H]1CCl, barrier 36.0 ± 2.1 kcal/mol   energy change -41.3 ± 0.8 kcal/mol  ([4+2] cycloaddition)
* C=C(/C=C/CCl)CC(C)OC, barrier 41.1 ± 0.8 kcal/mol   energy change -20.1 ± 0.8 kcal/mol  (addition)